Computed reactions, easiest found (gas phase, no zero-point energy; ±2 kJ/mol)

product, barrier, reaction energy (kJ/mol)

Reactions of C[C@H]1B2COCC[C@H]21
C/C=C\C1BCOC1	70	-72
CC1=CCCOCB1	124	-92